Calculated relative energies of isomers, kJ/mol (gas phase, no zero-point energy; best shapes found; ±3 kJ/mol)

isomer,energy
CC1(SN=C=C=O)C=NNC1,0
C=C(C/C=N/N)SN=C=C=O,67
C[C@@]1(SN=C=C=O)C[C@H]1N=N,103